Calculated relative energies of isomers, kcal/mol (gas phase, electronic energies; best shapes found)

C=CC(=C)CCC=O  0.0
C=C=C1CCC(O)C1  7.4 ± 0.3
C=C=C(C)CCC=O  12.0 ± 0.3
C=C=C(CC)CC=O  13.4 ± 0.3

B1SC[C@H]2CC[C@@H]12  0.0
[BH2-]1[S+]2CC3CCC132  41.3 ± 0.5
[BH2-]1[SH+]CC2CC=C12  46.4 ± 0.5
C=[S+][BH2-]C1=CCC1  63.6 ± 0.5

N/C(Br)=C1\BC(Cl)=CC1  0.0
[NH+]#CC1CC=C(Cl)[BH-]1Br  5.9 ± 0.6
N=C(Br)C1BC(Cl)=CC1  7.3 ± 0.6
Cl[C@H]1B[C@H]2C[C@@H]1N=C2Br  7.3 ± 0.6

C/C=C1/CSCC1Br  0.0
C/C=C(\Br)C1CSC1  15.5 ± 0.6
C=C(CS)/C(Br)=C/C  18.0 ± 0.6

C=C1C=NCNC1N  0.0
C[C@]12C=NCN[C@H]1N2  14.0 ± 0.6
CC1=CN(N)CN=C1  17.5 ± 0.6
CC1=CN2CNC1N2  31.0 ± 0.6

C/C=C1\[C@H](N)SC[C@@]1(C)F  0.0
C=C/C(=C\N)C(C)(F)CS  13.7 ± 0.7
C/C=C(\C=N)C(C)(F)CS  15.2 ± 0.7
C[C@](F)(CS)C1=CC[C@@H]1N  25.8 ± 0.7